Calculated relative energies of isomers, eV (gas phase, electronic energies; best shapes found; from a machine-learned potential, ±0.02 eV)

| isomer | energy |
|---|---|
| CC(C)P(=O)(O)O | 0.00 |
| CC(C)P(=O)([O-])[OH2+] | 1.37 |
| CC(C)=P(O)(O)O | 2.08 |
| CC=P(O)(O)OC | 2.47 |
| CC1CP1(O)(O)O | 2.60 |